Isomers by computed energy, kcal/mol (gas phase, no zero-point energy; best shapes found)

isomer,energy
CC(=O)NC(=O)C(F)=S,0.0
CC(=O)NSC(F)=C=O,30.8 ± 0.6
CC(=N)/C([O-])=C(/F)[S+]=O,41.9 ± 0.6
CC(=N)OSC(F)=C=O,47.0 ± 0.6

isomer,energy
C=C(Br)/C(Cl)=C/Br,0.0
C=C(Cl)/C(Br)=C/Br,0.0
ClC1(Br)C/C1=C\Br,22.7 ± 0.5
Cl[C@]12C[C@]1(Br)[C@@H]2Br,27.0 ± 0.5
ClCC1=C(Br)C1Br,28.0 ± 0.5
ClC(Br)C1=C(Br)C1,35.6 ± 0.5

isomer,energy
C/C(Cl)=C/CC(=O)F,0.0
CC1=CCC(F)(Cl)O1,8.5 ± 0.6
CC(=O)/C=C\C(F)Cl,17.4 ± 0.6
C=C=CCC(O)(F)Cl,32.8 ± 0.6

isomer,energy
C#CCC(F)=C=O,0.0
C=C=COC#CF,48.5 ± 0.5
C#C/C=[O+]\[C-]=C\F,64.2 ± 2.1